Computed reactions, easiest found (gas phase, electronic energies; products apart)

product, reaction energy, barrier (kJ/mol)

CO[C@@]1(C)COCN[C@@H]1S
CO[C@@]1(C)COC[NH2+][C@@H]1[S-]	+65 ± 3	126 ± 3  ([1,3] hydrogen shift)
C=N[C@H](S)[C@](C)(CO)OC	+46 ± 3	261 ± 3
CC1=COCNC1S.CO	+56 ± 3	327 ± 3  (loss of methanol)

N/[NH+]=C(/[O-])[C]Cl
NNC(Cl)=C=O	-155 ± 9	53 ± 9  ([1,2] shift of a group)